Easiest reactions found, calculated (gas phase, no zero-point energy; reactants and products apart)

From C=C(C1CO1)P(C)C
→ CP(C)C1=CCOC1: activation energy 51 ± 2 kcal/mol; reaction energy -20 ± 1 kcal/mol
→ C=C(CC=O)P(C)C: activation energy 53 ± 2 kcal/mol; reaction energy -21 ± 1 kcal/mol
→ C/C(=C\C=O)P(C)C: activation energy 64 ± 2 kcal/mol; reaction energy -25 ± 1 kcal/mol
→ C=C=CCOP(C)C: activation energy 68 ± 2 kcal/mol; reaction energy -7 ± 1 kcal/mol


From N#CCCF.c1cc[nH]c1
→ FCCC1=N[C@H]2C=C[C@@H]1N2: activation energy 38 ± 1 kcal/mol; reaction energy 22 ± 1 kcal/mol
→ N=C(CCF)C1C=CN=C1: activation energy 49 ± 1 kcal/mol; reaction energy 11 ± 1 kcal/mol
→ FCC=C=NC1CC=CN1: activation energy 50 ± 1 kcal/mol; reaction energy 28 ± 1 kcal/mol
→ FCC=C=NC1C=CNC1: activation energy 52 ± 1 kcal/mol; reaction energy 31 ± 1 kcal/mol
→ N=C(CCF)n1cccc1: activation energy 61 ± 1 kcal/mol; reaction energy -9 ± 1 kcal/mol
→ N#CC[C@H](F)[C@H]1C=CCN1: activation energy 67 ± 1 kcal/mol; reaction energy 1 ± 1 kcal/mol
→ FCC/C=N/C1C=CN=C1: activation energy 68 ± 1 kcal/mol; reaction energy 20 ± 1 kcal/mol


From Cl.N#CCC(F)(F)F
→ N=C(Cl)CC(F)(F)F: activation energy 40 ± 1 kcal/mol; reaction energy -5 ± 1 kcal/mol
→ F.N#CCC(F)(F)Cl: activation energy 70 ± 1 kcal/mol; reaction energy 7 ± 1 kcal/mol


From C=CC=C.N#CCC1CC1
→ C1=CCC(CC2CC2)=NC1: activation energy 31 ± 1 kcal/mol; reaction energy -21 ± 1 kcal/mol
→ C=CC(C)N=C=CC1CC1: activation energy 43 ± 1 kcal/mol; reaction energy 9 ± 1 kcal/mol
→ C=CCCN=C=CC1CC1: activation energy 49 ± 1 kcal/mol; reaction energy 11 ± 1 kcal/mol